Calculated reaction path (gas phase, no zero-point energy; ±0.6 kcal/mol)

NC1(C#CCO)NO1 → N/C(C#CCO)=[NH+]/[O-] (ring opening)

Reactant (Å):
N -0.8 -1.0 2.1
C -1.1 -0.8 0.7
C -0.2 0.1 0.0
C 0.6 0.8 -0.5
C 1.6 1.6 -1.3
O 2.7 0.8 -1.8
N -2.5 -0.7 0.3
O -1.6 -1.9 -0.0
H -1.2 -1.8 2.4
H 0.2 -1.0 2.2
H 2.0 2.3 -0.6
H 1.1 2.2 -2.1
H 2.3 0.1 -2.3
H -3.1 -1.0 1.1

Transition state (Å), 28.6 kcal/mol above it:
N -0.8 -0.9 2.1
C -1.2 -0.6 0.8
C -0.2 0.1 0.1
C 0.6 0.8 -0.5
C 1.6 1.5 -1.3
O 2.7 0.7 -1.7
N -2.3 -0.9 0.3
O -1.8 -1.8 -0.7
H -1.4 -1.5 2.6
H 0.1 -0.6 2.5
H 2.2 2.3 -0.6
H 1.1 2.1 -2.1
H 2.2 -0.0 -2.2
H -3.0 -1.4 0.9

Product (Å), at -8.4 kcal/mol:
N -1.2 -0.6 2.3
C -1.2 -0.4 0.9
C -0.1 0.1 0.1
C 0.8 0.5 -0.5
C 1.9 1.0 -1.3
O 2.8 0.0 -1.7
N -2.3 -0.7 0.3
O -2.6 -0.6 -0.9
H -0.4 -1.2 2.5
H -1.0 0.3 2.8
H 2.5 1.8 -0.8
H 1.5 1.5 -2.2
H 2.3 -0.7 -2.1
H -3.0 -1.1 1.0

Bond lengths, start to saddle to product (Å; atoms in order): C2-O8 1.40, 2.05, 2.32